Calculated reactions and barriers (gas phase, electronic energies; products apart; from a machine-learned potential)

B/[CH:1]=C/C([SiH3])=[CH2:2] → B[CH:1]1C=C([SiH3])[CH2:2]1 (ring closure (ring of 4)): formed C1-C2; Ea = 45.6 ± 0.4 kcal/mol, ΔE = 16.3 ± 0.4 kcal/mol

B/[CH:1]=C/C(=[CH2:2])[SiH3:3] → B[CH2:1]/C=C1/[CH2:2][SiH2:3]1 (rearrangement): broken Si3-H4; formed C1-H4, C2-Si3; Ea = 65.5 ± 2.0 kcal/mol, ΔE = 21.7 ± 0.4 kcal/mol

B/C=C/C(=[CH2:1])[SiH3:2] → B/C=C/C([CH3:1])=[SiH2:2] ([1,3] hydrogen shift): broken Si2-H3; formed C1-H3; Ea = 68.4 ± 0.4 kcal/mol, ΔE = 14.0 ± 0.4 kcal/mol

C[NH:1][O:2][CH:3](C#N)[SiH2:4]S → C[NH:1][SiH2:4]S.N#C[CH:3]=[O:2] (fragmentation): broken N1-O2, C3-Si4; formed N1-Si4; Ea = 29.6 ± 0.6 kcal/mol, ΔE = -33.4 ± 0.6 kcal/mol

C[NH:1]O[CH:2](C#N)[SiH2:3][SH:4] → C[NH+:1](O[CH2:2]C#N)[SiH2:3][S-:4] (rearrangement): broken C2-Si3, S4-H5; formed N1-Si3, C2-H5; Ea = 37.9 ± 0.6 kcal/mol, ΔE = -0.2 ± 0.6 kcal/mol

CNOC([SiH2][SH:3])[C:1]#[N:2] → CNOC1[SiH2][S:3][C:1]1=[NH:2] (rearrangement): broken S3-H4; formed C1-S3, N2-H4; Ea = 46.3 ± 0.6 kcal/mol, ΔE = 10.2 ± 0.6 kcal/mol

C[NH:1][O:2][CH:3](C#N)[SiH2]S → C[NH2:1].N#C[C:3]([SiH2]S)=[O:2] (loss of methylamine): broken N1-O2, C3-H4; formed N1-H4; Ea = 49.0 ± 0.6 kcal/mol, ΔE = -16.3 ± 0.6 kcal/mol

N#CC([SiH2]S)[O:3][NH:2][CH3:1] → N#CC([SiH2]S)[OH:3].[CH2:1]=[NH:2] (fragmentation): broken C1-H4, N2-O3; formed O3-H4; Ea = 54.7 ± 0.6 kcal/mol, ΔE = -14.8 ± 0.6 kcal/mol